Computed reactant, transition state and product (gas phase, electronic energies; ±0.5 kcal/mol)

CN1CC1(C)PN → CNC/C(C)=P\N

Reactant (Å):
C -2.35 -0.33 0.35
N -1.01 -0.36 0.91
C -0.09 -1.34 0.35
C 0.11 0.11 0.07
C -0.12 0.65 -1.32
P 1.27 1.10 1.09
N 2.74 0.76 0.30
H -2.40 -0.61 -0.71
H -2.97 -1.03 0.92
H -2.76 0.67 0.47
H 0.54 -1.87 1.06
H -0.46 -1.94 -0.48
H -0.70 -0.03 -1.94
H 0.84 0.81 -1.80
H -0.64 1.61 -1.28
H 1.27 0.18 2.16
H 3.45 1.46 0.41
H 3.13 -0.17 0.35

Transition state (Å), 44 kcal/mol above it:
C -2.18 -0.45 0.49
N -0.74 -0.35 0.71
C 0.20 -1.17 -0.08
C 0.25 0.30 -0.25
C -0.26 0.95 -1.50
P 1.35 1.17 1.00
N 2.78 0.20 0.94
H -2.41 -0.58 -0.57
H -2.57 -1.30 1.05
H -2.65 0.46 0.84
H 0.98 -1.66 0.48
H -0.28 -1.76 -0.85
H -1.02 0.35 -2.01
H 0.57 1.09 -2.18
H -0.68 1.93 -1.27
H -0.05 0.12 1.62
H 3.62 0.72 0.74
H 2.94 -0.38 1.75

Product (Å), at -14 kcal/mol:
C -1.73 -1.92 0.17
N -1.25 -0.55 0.25
C 0.06 -0.39 -0.39
C 0.56 1.01 -0.24
C -0.16 2.05 -1.05
P 1.78 1.54 0.76
N 2.34 0.21 1.62
H -1.93 -2.17 -0.87
H -1.02 -2.65 0.56
H -2.66 -2.01 0.73
H 0.79 -1.13 -0.01
H -0.07 -0.62 -1.45
H -1.23 2.05 -0.80
H -0.08 1.84 -2.11
H 0.23 3.05 -0.86
H -1.16 -0.26 1.22
H 2.14 -0.74 1.35
H 3.25 0.31 2.05

Changing bonds at start, saddle and product (Å; atoms numbered as listed): N2–C4 1.47, 1.52, 2.44; P6–H16 1.42, 1.86, 3.49; N2–H16 2.66, 1.24, 1.01